Calculated relative energies of isomers, kcal/mol (gas phase, electronic energies; best shapes found)

C/N=C\[C@H](C)[C@](N)(O)C=O  0
C/C=C\N(C)OCC(=N)O  37 ± 1
C/C=C\N(C)O/C=C(/N)O  49 ± 1

CC1=C2[C@H](O)CO[C@@]2(Br)CC1  0
CC1=C(C(O)CO)C(Br)=CC1  9 ± 1
CC1=CCC(Br)=C1C(O)CO  9 ± 1
C=C1CCC(Br)=C1C(O)CO  10 ± 1
C[C@]12CC=C(Br)[C@@H]1[C@@H](O)CO2  21 ± 1
C[C@]12CCC(Br)=C1[C@@H](CO)O2  34 ± 1

CC(C=O)=[N+]=[N-]  0
CC(=C=O)N=N  13 ± 1
C=C(C=O)N=N  17 ± 1
CC(=C=O)[NH+]=[N-]  42 ± 1

[C-]#[N+]C(=C=S)CCC=O  0
O=C1N=C2CCC1C2=S  8 ± 1
[O-]C1=CCCC(C#[S+])=N1  11 ± 2
S=C=C1CCC2OC2=N1  22 ± 1